Easiest reactions found, calculated (gas phase, no zero-point energy; relative to separate molecules)

reactant: C=[N+](C)[O-].CCC#N
product: CCC1=NCN(C)O1
barrier: 14.6 ± 0.6 kcal/mol
reaction energy: -22.9 ± 0.6 kcal/mol

reactant: C=[N+](C)[O-].CCC#N
product: CC(C#N)CN(C)O
barrier: 38.8 ± 0.6 kcal/mol
reaction energy: -20.7 ± 0.6 kcal/mol

reactant: C=[N+](C)[O-].CCC#N
product: CC(C#N)ON(C)C
barrier: 39.1 ± 2.1 kcal/mol
reaction energy: -11.3 ± 0.6 kcal/mol

reactant: C=[N+](C)[O-].CCC#N
product: C=NO/C(CC)=N\C
barrier: 70.5 ± 0.6 kcal/mol
reaction energy: -9.8 ± 0.6 kcal/mol